Easiest reactions found, calculated (gas phase, electronic energies; products apart; machine-learned potential)

{
 "reactant": "C=CCOC=N",
 "reactions_kcal_mol": [
  {
   "product": "C=CCNC=O",
   "barrier": 44,
   "reaction_energy": -16,
   "error": 1,
   "type": "[3,3] sigmatropic shift"
  },
  {
   "product": "C=CC.N=C=O",
   "barrier": 53,
   "reaction_energy": -10,
   "error": 1,
   "type": "loss of isocyanic acid"
  },
  {
   "product": "C#N.C=CCO",
   "barrier": 67,
   "reaction_energy": 14,
   "error": 1,
   "type": "loss of hydrogen cyanide"
  },
  {
   "product": "C=C=C.NC=O",
   "barrier": 68,
   "reaction_energy": 14,
   "error": 1
  },
  {
   "product": "C1=NCCCO1",
   "barrier": 71,
   "reaction_energy": -14,
   "error": 2
  },
  {
   "product": "CC1COC=N1",
   "barrier": 75,
   "reaction_energy": -17,
   "error": 1
  }
 ]
}
{
 "reactant": "C=CC(OC=N)P(C)C",
 "reactions_kcal_mol": [
  {
   "product": "CP(C)/C=C/CNC=O",
   "barrier": 37,
   "reaction_energy": -17,
   "error": 1,
   "type": "[3,3] sigmatropic shift"
  },
  {
   "product": "C/C=C\\OC=N.C=PC",
   "barrier": 45,
   "reaction_energy": 28,
   "error": 1
  },
  {
   "product": "C=C=CP(C)C.NC=O",
   "barrier": 59,
   "reaction_energy": 11,
   "error": 1
  },
  {
   "product": "C[C@H]1N=CO[C@@H]1P(C)C",
   "barrier": 76,
   "reaction_energy": -18,
   "error": 1
  },
  {
   "product": "C=CC(O)P(C)C.[C-]#[NH+]",
   "barrier": 76,
   "reaction_energy": 29,
   "error": 1
  },
  {
   "product": "C=C=CP(C)C.N=CO",
   "barrier": 78,
   "reaction_energy": 22,
   "error": 1
  }
 ]
}